Partners for N=Cc1ccc(N)cc1: lowest computed barriers found (gas phase, electronic energies; relative to separate molecules; closed-shell steps only; machine-learned potential, ±0.9 kcal/mol)

- ozone → N=CC1=C[C@@H]2OOO[C@]2(N)C=C1 (barrier 7.4 kcal/mol, reaction energy -25.8 kcal/mol)
- formonitrile oxide → N=CC1=CC=C(N)[C@@H]2ON=C[C@H]12 (barrier 14.9 kcal/mol, reaction energy -19.8 kcal/mol)
- nitrone → CN1C[C@@H]2C(C=N)=CC=C(N)[C@@H]2O1 (barrier 22.4 kcal/mol, reaction energy -5.0 kcal/mol)
- dimethylborane → CB(C)C1(C=N)C=CC(N)=CC1 (barrier 24.8 kcal/mol, reaction energy +5.9 kcal/mol)
- methyl azide → CN1N=N[C@@H]2C(C=N)=CC=C(N)[C@@H]21 (barrier 32.4 kcal/mol, reaction energy +3.8 kcal/mol)
- hydrogen cyanide → NC1=CC2N=CNC=C2C=C1 (barrier 32.7 kcal/mol, reaction energy +2.8 kcal/mol)
- cyclopentadiene → N=CC1=C[C@@H]2[C@H]3C=C[C@H](C3)[C@]2(N)C=C1 (barrier 36.4 kcal/mol, reaction energy +8.3 kcal/mol)
- ethanol → CCOC(N)c1ccc(N)cc1 (barrier 41.0 kcal/mol, reaction energy -12.9 kcal/mol)
- 1,3-butadiene → C/C=C/C/N=C\c1ccc(N)cc1 (barrier 62.6 kcal/mol, reaction energy -13.1 kcal/mol)